Isomers by computed energy, kJ/mol (electronic energies, gas phase; best shapes found; machine-learned potential, ±2 kJ/mol)

CNC(=O)N=C(C)C  0
C=C(C)NC(=O)NC  10
CNC1=NC(C)CO1  42
C=C(C)/N=C(\O)NC  63
C/N=C(/O)N=C(C)C  66
C/N=C(\[O-])[NH+]=C(C)C  111

B/C=C1/CCCO1  0
BCC(=O)CC=C  8
B/C=C(\O)CC=C  30